Partners for C#CCCC(=O)OC: lowest computed barriers found (gas phase, no zero-point energy; reactants and products apart; machine-learned potential, ±0.7 kcal/mol)

| partner | products | barrier (kcal/mol) | reaction energy (kcal/mol) |
|---|---|---|---|
| methyl vinyl ether | COCCC=C=CCC(=O)OC | 36 | -21 |
| pyridine | COC(=O)CCC1=C[C@@H]2C=C[C@H]1C=N2 | 36 | -13 |
| formic acid | C#CCCC(O)(OC)OC=O | 17 | +4 |
| hydrazoic acid | COC(=O)CCc1cnn[nH]1 | 20 | -68 |
| boron trifluoride | C#CCCC(=O)F.COB(F)F | 27 | +21 |
| hydroxylamine | C#CCCC(=O)NO.CO | 38 | +2 |